Calculated reactions, lowest barriers found (gas phase, electronic energies; reactants and products apart; ±0.6 kcal/mol)

Reactions of CC1(S)NCCN1

| product | barrier (kcal/mol) | reaction energy (kcal/mol) | kind |
|---|---|---|---|
| CC1=NCCN1.S | 17.9 | +2.8 | loss of hydrogen sulfide |
| CC1([S-])NCC[NH2+]1 | 26.6 | +16.2 | [1,3] hydrogen shift |
| CC(=S)NCCN | 28.3 | -9.5 |  |
| C/C(S)=N/CCN | 62.2 | +2.6 |  |
| C/C(S)=N\CCN | 63.9 | +4.6 |  |
| C=C(S)NCCN | 68.3 | +11.2 |  |

Reactions of OC#C/N=C/Br.S=C1CCOO1

| product | barrier (kcal/mol) | reaction energy (kcal/mol) | kind |
|---|---|---|---|
| O=C=C(/N=C/Br)C1(S)CCOO1 | 11.0 | -42.4 | addition |
| OC1=C=N[C@H](Br)S[C@]12CCOO2 | 23.3 | -17.8 | [4+2] cycloaddition |
| SC1(OC#C/N=C/Br)CCOO1 | 24.8 | -4.2 | addition |

Reactions of C=NCSC(=C)OC

| product | barrier (kcal/mol) | reaction energy (kcal/mol) | kind |
|---|---|---|---|
| C=NCCC(=S)OC | 24.9 | -17.7 | [3,3] sigmatropic shift |
| C=C=S.C=NCOC | 55.5 | +24.4 |  |
| C=NCSC(=O)CC | 69.5 | -30.7 | [1,3] shift of a group |
| CN1CCC(=O)SC1 | 71.6 | -38.2 |  |